Easiest reactions found, calculated (gas phase, no zero-point energy; from a machine-learned potential, ±0.5 kcal/mol)

reaction, barrier, reaction energy (kcal/mol)
CC1(S)BC=CC1 -> B/C=C\CC(=C)S | 30.4 | 25.1